Calculated barriers (gas phase, electronic energies; relative to separate molecules; machine-learned potential)

From COCC(=O)OC(C)=O.O=CO

| product | barrier (kcal/mol) | kind |
|---|---|---|
| COCC(O)(OC=O)OC(C)=O | 12.7 ± 0.5 | addition |
| COCC(=O)OC(C)(O)OC=O | 14.1 ± 0.5 | addition |
| CC(=O)O.COCC(=O)OC=O | 24.3 ± 0.5 |  |

From CC(=O)OC(=O)Cc1cccs1.O=CO

| product | barrier (kcal/mol) | kind |
|---|---|---|
| CC(O)(OC=O)OC(=O)Cc1cccs1 | 12.9 ± 1.1 | addition |
| CC(=O)OC(O)(Cc1cccs1)OC=O | 42.6 ± 1.1 | addition |

From C#CCCC(=O)OC(C)=O.O=CO

| product | barrier (kcal/mol) | kind |
|---|---|---|
| CC(=O)OC(=O)CC=C=CC(O)O | 40.0 ± 0.5 | addition |

From CC(=O)OC(=O)CC1CCC1.O=CO

| product | barrier (kcal/mol) | kind |
|---|---|---|
| CC(=O)OC(O)(CC1CCC1)OC=O | 14.1 ± 0.6 | addition |
| CC(=O)O/C(=C/C1CCC1)OC(O)O | 38.4 ± 0.6 | addition |

From CCCC(=O)OC(C)=O.O=CO

| product | barrier (kcal/mol) | kind |
|---|---|---|
| CCCC(=O)OC(C)(O)OC=O | 11.8 ± 0.5 | addition |
| CC(=O)OC=O.CCCC(=O)O | 22.8 ± 0.5 |  |
| CC(=O)OC(=O)OC=O.CCC | 80.3 ± 0.5 |  |
| CC(=O)OC(=O)CC(C)C(O)O | 82.5 ± 0.5 | addition |

From CC#CCC(=O)OC(C)=O.O=CO

| product | barrier (kcal/mol) | kind |
|---|---|---|
| CC#CCC(O)(OC=O)OC(C)=O | 11.6 ± 0.5 | addition |
| C=C=C(CC(=O)OC(C)=O)C(O)O | 40.3 ± 0.6 | addition |